Reactions found by calculation (gas phase, no zero-point energy; closed-shell steps only; from a machine-learned potential, ±0.7 kcal/mol)

reactant: CC1N(C)C[C:2]2(C)[BH-:1]1[OH+:3]2
product: C[C@H]1N(C)C[C@H:2](C)[O:3][BH:1]1
bonds: broken B1–C2, O3–H4; formed C2–H4
barrier: 58.6 kcal/mol
reaction energy: -34.2 kcal/mol

reactant: CC1N(C)C[C:2]2(C)[BH-:1]1[OH+:3]2
product: C[C@@H]1N(C)C[C@H:2](C)[O:3][BH:1]1
bonds: broken B1–C2, O3–H4; formed C2–H4
barrier: 59.8 kcal/mol
reaction energy: -32.4 kcal/mol